Computed reactions, easiest found (gas phase, electronic energies; machine-learned potential)

**O=c1oocc1S**
- O=CC(=S)C(=O)O: ΔE = -47.4 ± 0.5 kcal/mol, barrier 17.9 ± 2.1 kcal/mol
- Oc1o[o+]cc1[S-]: ΔE = 23.4 ± 0.5 kcal/mol, barrier 23.7 ± 0.5 kcal/mol